Calculated reactions, lowest barriers found (gas phase, electronic energies; machine-learned potential, ±3 kJ/mol)

{"reactant": "CCN1CCN(C)C(=O)N1", "reactions_kj_mol": [{"product": "CCN1CCN(C)C(O)=N1", "barrier": 190, "reaction_energy": 48, "type": "[1,3] hydrogen shift"}, {"product": "C/C=N/CCN(C)C(N)=O", "barrier": 326, "reaction_energy": -75}, {"product": "CCN1CC[NH+](C)C([O-])=N1", "barrier": 327, "reaction_energy": 126, "type": "hydrogen shift"}, {"product": "CCN1[CH-]CN(C)C(=O)[NH2+]1", "barrier": 330, "reaction_energy": 314, "type": "hydrogen shift"}, {"product": "CCN1[CH-]C[NH+](C)C(=O)N1", "barrier": 347, "reaction_energy": 333, "type": "hydrogen shift"}, {"product": "CC/N=C\\CN(C)C(=N)O", "barrier": 369, "reaction_energy": 26}]}